Calculated reactions and barriers (gas phase, no zero-point energy; reactants and products apart; ±0.7 kcal/mol)

C/N=C/CC(=[O:1])[OH:2].CO[CH:4]=[CH2:3] → C/N=C/CC([O:1][CH:4](OC)[CH3:3])=[O:2] (addition): broken O2-H5; formed O1-C4, H5-C3; barrier 24 kcal/mol, ΔE = -18 kcal/mol

C/[N:1]=C/C[C:2](=O)O.CO[CH:4]=[CH2:3] → CO[C@H:4]1[C@:2]([O-])(O)CC=[N+:1](C)[CH2:3]1 ([4+2] cycloaddition): formed N1-C3, C2-C4; barrier 54 kcal/mol, ΔE = 22 kcal/mol

* * *

C=NCO[c:1]1cc[cH:2]cc1.CO[CH:4]=[CH2:3] → C=NCO[C@@:1]12C=C[C@@H:2](C=C1)[CH2:3][C@H:4]2OC ([4+2] cycloaddition): formed C1-C4, C2-C3; barrier 41 kcal/mol, ΔE = 7 kcal/mol

CO[CH:5]=[CH2:4].c1ccc([O:3][CH2:2]N=[CH2:1])cc1 → CO[CH:5]([CH2:1]N=[CH2:2])[CH2:4][O:3]c1ccccc1 (two become one): broken C2-O3; formed C1-C5, O3-C4; barrier 71 kcal/mol, ΔE = -18 kcal/mol

* * *

CO[CH:4]=[CH2:3].CS(=O)[CH2:2]N=[CH2:1] → CO[CH2:4][CH2:3][CH2:1]/N=[CH:2]/S(C)=O (addition): broken C2-H5; formed C1-C3, H5-C4; barrier 30 kcal/mol, ΔE = -21 kcal/mol

CO[CH:4]=[CH2:3].CS(=O)[CH2:2]N=[CH2:1] → CO[CH:4]([CH2:1]/N=[CH:2]/S(C)=O)[CH3:3] (addition): broken C2-H5; formed C1-C4, H5-C3; barrier 37 kcal/mol, ΔE = -22 kcal/mol

C=N[CH2:1]S(C)=[O:2].CO[CH:4]=[CH2:3] → C=N[CH-:1][S+](C)[O:2][CH:4](OC)[CH3:3] (addition): broken C1-H5; formed O2-C4, H5-C3; barrier 52 kcal/mol, ΔE = 3 kcal/mol

* * *

CC(=O)N[CH2:2]N=[CH2:1].CO[CH:4]=[CH2:3] → CO[CH2:4][CH2:3][CH2:1]/N=[CH:2]/NC(C)=O (addition): broken C2-H5; formed C1-C3, H5-C4; barrier 33 kcal/mol, ΔE = -30 kcal/mol

C=NC[NH:1]C(C)=[O:2].CO[CH:4]=[CH2:3] → C=NC/[N:1]=C(/C)[O:2][CH:4](OC)[CH3:3] (addition): broken N1-H5; formed O2-C4, H5-C3; barrier 45 kcal/mol, ΔE = -1 kcal/mol

C=[CH:2][O:3]C.CC(=O)NCN=[CH2:1] → C=[CH:2]/[CH:1]=N/CNC(C)=O.C[OH:3] (exchange): broken C1-H4, C2-O3; formed C1-C2, H4-O3; barrier 92 kcal/mol, ΔE = -9 kcal/mol

* * *

CO[CH:4]=[CH2:3].OCC[CH2:2]N=[CH2:1] → CO[CH2:4][CH2:3][CH2:1]/N=[CH:2]/CCO (addition): broken C2-H5; formed C1-C3, H5-C4; barrier 33 kcal/mol, ΔE = -24 kcal/mol

CO[CH:4]=[CH2:3].OCC[CH2:2]N=[CH2:1] → CO[CH:4]([CH2:1]/N=[CH:2]/CCO)[CH3:3] (addition): broken C2-H5; formed C1-C4, H5-C3; barrier 38 kcal/mol, ΔE = -27 kcal/mol

C=NCCC[OH:1].CO[CH:3]=[CH2:2] → C=NCCC[O:1][CH:3](OC)[CH3:2] (addition): broken O1-H4; formed O1-C3, H4-C2; barrier 48 kcal/mol, ΔE = -19 kcal/mol

CO[CH:5]=[CH2:4].OC[CH2:3]C[N:2]=[CH2:1] → CO[C@@H:5]1[C@H:3](CO)C[NH:2][CH2:1][CH2:4]1 (two become one): broken C3-H6; formed C1-C4, N2-H6, C3-C5; barrier 83 kcal/mol, ΔE = -37 kcal/mol

C=N[CH2:1]CCO.CO[CH:3]=[CH2:2] → C=N[C@@H:1](CCO)[C@@H:3](OC)[CH3:2] (addition): broken C1-H4; formed C1-C3, H4-C2; barrier 86 kcal/mol, ΔE = -20 kcal/mol

C=NC[CH2:1]CO.CO[CH:3]=[CH2:2] → C=NC[C@@H:1](CO)[C@@H:3](OC)[CH3:2] (addition): broken C1-H4; formed C1-C3, H4-C2; barrier 96 kcal/mol, ΔE = -21 kcal/mol

* * *

C/[N:2]=[CH:1]/C(N)=O.C[NH2:3] → C[NH:2][CH:1](C(N)=O)[NH:3]C (addition): broken N3-H4; formed C1-N3, N2-H4; barrier 38 kcal/mol, ΔE = -14 kcal/mol

C/N=C/[C:1](N)=[O:2].C[NH2:3] → C/N=C/[C:1](N)([OH:2])[NH:3]C (addition): broken N3-H4; formed C1-N3, O2-H4; barrier 38 kcal/mol, ΔE = 3 kcal/mol

C/N=C/[C:1](=O)[NH2:2].C[NH2:3] → C/N=C/[C:1](=O)[NH:3]C.[NH3:2] (exchange): broken C1-N2, N3-H4; formed C1-N3, N2-H4; barrier 44 kcal/mol, ΔE = -6 kcal/mol